Computed reactions, easiest found (gas phase, no zero-point energy; reactants and products apart)

CC#CP(C)C.CC(=N)CC#N
→ C=C=C(C(=N)CC(C)=N)P(C)C: activation energy 1.89 ± 0.04 eV; ΔE = -0.28 ± 0.04 eV
→ C/C=C(/N=C(\C)CC#N)P(C)C: activation energy 2.43 ± 0.04 eV; ΔE = -1.20 ± 0.04 eV
→ C/C(CC#N)=N/C(C)C#P(C)C: activation energy 2.98 ± 0.09 eV; ΔE = 0.97 ± 0.04 eV

C[C@@H]1O[C@]1(C)SCP
→ CC(=O)C(C)SCP: activation energy 2.13 ± 0.02 eV; ΔE = -1.04 ± 0.02 eV
→ C=C(SCP)C(C)O: activation energy 2.34 ± 0.02 eV; ΔE = -0.37 ± 0.02 eV
→ C=CC(C)(O)SCP: activation energy 2.65 ± 0.02 eV; ΔE = -0.32 ± 0.02 eV
→ C=C1OC1C.PCS: activation energy 3.19 ± 0.02 eV; ΔE = 1.44 ± 0.02 eV